Calculated barriers (gas phase, electronic energies; relative to separate molecules; closed-shell steps only; from a machine-learned potential)

NC1SC=C1Br

| product | barrier (kcal/mol) | kind |
|---|---|---|
| N/C=C(\Br)C=S | 8.2 ± 0.4 | ring opening |
| N/C=C(/Br)C=S | 20.9 ± 0.4 | ring opening |
| N=CC(Br)C=S | 51.1 ± 0.4 |  |


C=CS/C=C\S.[SiH3]C1=NN1

| product | barrier (kcal/mol) | kind |
|---|---|---|
| CC(S/C=C\S)N1N=C1[SiH3] | 18.3 ± 0.7 | addition |
| C=CSCC(S)N1N=C1[SiH3] | 22.0 ± 0.7 | addition |


CCO.C[Si](C)(Cl)CS(C)(=O)=O

| product | barrier (kcal/mol) | kind |
|---|---|---|
| CC(O)S(C)(=O)(O)C[Si](C)(C)Cl | 82.7 ± 0.8 | addition |
| C.CCOS(=O)(=O)C[Si](C)(C)Cl | 89.8 ± 0.9 |  |
| CCCS(=O)(=O)C[Si](C)(C)Cl.O | 94.8 ± 0.8 |  |


CC#CCC.COC#CO

| product | barrier (kcal/mol) | kind |
|---|---|---|
| CC/C=C(\C)C(=C=O)OC | 17.3 ± 0.4 | addition |


C=CC=C.CC(=O)C[Si](C)(C)Cl

| product | barrier (kcal/mol) | kind |
|---|---|---|
| C=CC(C)O/C(C)=C\[Si](C)(C)Cl | 41.4 ± 0.8 | addition |
| C=CC(C)O/C(C)=C/[Si](C)(C)Cl | 44.3 ± 0.8 | addition |
| C/C=C\CC(C(C)=O)[Si](C)(C)Cl | 45.2 ± 0.8 | addition |
| C=C[C@@H](C)[C@H](C(C)=O)[Si](C)(C)Cl | 78.6 ± 0.8 | addition |
| C.C=CC(=C)C(=O)C[Si](C)(C)Cl | 90.8 ± 0.8 |  |


C=NC(C)/C=C/CN

| product | barrier (kcal/mol) | kind |
|---|---|---|
| CC1=NCC(CN)C1 | 67.5 ± 0.6 |  |
| C#CCN.C/C=N/C | 67.6 ± 0.6 |  |
| C[C@@H]1[C@H](/C=C\N)N1C | 68.0 ± 0.6 |  |
| C=C/C=C(\C)N=C.N | 79.2 ± 0.6 | loss of ammonia |


CCC12CN1P2.CNC1=C[C]S1

| product | barrier (kcal/mol) | kind |
|---|---|---|
| CC[C@@]12CN1P2[C@H]1C=C(NC)S1 | 2.1 ± 0.9 | addition |


CC(=O)C1(CF)CC1

| product | barrier (kcal/mol) | kind |
|---|---|---|
| CC1=C(CF)CCO1 | 54.5 ± 0.6 | [1,3] shift of a group |
| C/C=C(\CF)C(C)=O | 62.3 ± 2.1 |  |
| C=CC(CF)C(C)=O | 62.7 ± 0.6 |  |
| C=C(O)C1(CF)CC1 | 68.2 ± 0.6 | [1,3] hydrogen shift |
| C=C(CCF)C(C)=O | 70.4 ± 0.6 |  |
| C=C/C(CF)=C(/C)O | 70.5 ± 0.6 |  |
| CC1(CF)CCC1=O | 80.1 ± 0.6 |  |
| C=C=O.FCC1CC1 | 90.8 ± 0.6 | loss of ketene |